Lowest calculated barriers found (gas phase, no zero-point energy; reactants and products apart; closed-shell steps only; from a machine-learned potential)

O=C(O)CCCBr.c1cc[nH]c1

| product | barrier (kcal/mol) | reaction energy (kcal/mol) |
|---|---|---|
| O=C(CCCBr)OC1CC=CN1 | 33.9 ± 0.8 | 6.1 ± 0.8 |
| O=C(CCCBr)OC1C=CNC1 | 37.3 ± 0.8 | 9.6 ± 0.8 |
| OC(O)(CCCBr)C1C=CN=C1 | 49.8 ± 0.8 | 19.8 ± 0.8 |
| BrCCCn1cccc1.O[C]O | 112.1 ± 2.2 | 53.1 ± 0.8 |

CC(Br)CCO.CS

| product | barrier (kcal/mol) | reaction energy (kcal/mol) |
|---|---|---|
| CSCCC(C)Br.O | 65.3 ± 0.6 | -11.0 ± 0.6 |

C=C/C(CCO)=N\C

| product | barrier (kcal/mol) | reaction energy (kcal/mol) |
|---|---|---|
| C=N/C(=C\C)CCO | 41.1 ± 0.6 | 2.7 ± 0.6 |
| C/N=C1/CCOC1C | 61.2 ± 0.6 | -7.6 ± 0.6 |
| CN=C1CCOCC1 | 62.2 ± 0.6 | -8.1 ± 0.6 |
| CN1CC=C1CCO | 63.0 ± 0.6 | 16.4 ± 0.6 |
| C=C/C(=C/CO)NC | 66.6 ± 0.6 | 6.5 ± 0.6 |

C/C(F)=C(C)/C(Cl)=C(\C)F

| product | barrier (kcal/mol) | reaction energy (kcal/mol) |
|---|---|---|
| C=C(F)/C(Cl)=C(/C)C(C)F | 44.9 ± 0.7 | 3.4 ± 0.7 |

C=NC1(C(=C)F)CO1

| product | barrier (kcal/mol) | reaction energy (kcal/mol) |
|---|---|---|
| C=N[C-]([O+]=C)C(=C)F | 48.3 ± 2.1 | 34.0 ± 2.1 |
| F[C@]12CCN1[C@]21CO1 | 52.3 ± 0.6 | 23.7 ± 0.6 |
| C#N.C/C(F)=C1/CO1 | 56.4 ± 0.6 | 15.2 ± 0.6 |
| FC12CCN=C1CO2 | 62.1 ± 0.6 | -11.0 ± 0.6 |
| C=N/C(C=O)=C(/C)F | 66.3 ± 2.1 | -23.5 ± 0.6 |
| C#CC1(N=C)CO1.F | 79.1 ± 0.6 | 28.6 ± 0.6 |

C=CC(=C)C.CC(=O)OC(C)Br

| product | barrier (kcal/mol) | reaction energy (kcal/mol) |
|---|---|---|
| CC1=CCO[C@](C)(O[C@@H](C)Br)C1 | 34.6 ± 0.8 | -9.3 ± 0.8 |